Lowest calculated barriers found (gas phase, electronic energies; relative to separate molecules; products apart, ions in contact; closed-shell steps only)

From C=CN/C(O)=C(\Br)C(=C)C

| product | barrier (kcal/mol) | reaction energy (kcal/mol) | kind |
|---|---|---|---|
| C=CNC(=O)C(Br)=C(C)C | 15.1 ± 0.7 | -20.9 ± 0.7 | [1,5] hydrogen shift |
| C=C(C)/C(Br)=C([O-])/[NH+]=C\C | 30.5 ± 0.7 | +14.3 ± 0.7 | [1,5] hydrogen shift |
| C=CN=C=C(Br)C(=C)C.O | 66.1 ± 0.7 | +27.0 ± 0.7 | loss of water |
| C.C=C=C(Br)C(=O)NC=C | 75.3 ± 0.7 | +15.5 ± 0.7 | loss of methane |

From C=CC=C.NCc1ccc(Cl)cc1

| product | barrier (kcal/mol) | reaction energy (kcal/mol) | kind |
|---|---|---|---|
| C=C[C@H]1C[C@@]2(CN)C=C[C@]1(Cl)C=C2 | 35.0 ± 0.9 | +3.8 ± 0.9 | [4+2] cycloaddition |
| NC[C@]12C=CC(Cl)=C[C@H]1CC=CC2 | 40.6 ± 1.0 | -8.5 ± 0.9 | [4+2] cycloaddition |

From CN.FB(F)F

| product | barrier (kcal/mol) | reaction energy (kcal/mol) | kind |
|---|---|---|---|
| C[NH2+][B-](F)(F)F | 0.8 ± 0.4 | -27.8 ± 0.4 | addition |
| F.NCB(F)F | 59.5 ± 0.4 | +31.9 ± 0.4 |  |

From NCC(F)F.P

| product | barrier (kcal/mol) | reaction energy (kcal/mol) | kind |
|---|---|---|---|
| FC(F)CNP.[H][H] | 63.3 ± 0.4 | +10.7 ± 0.4 |  |
| FP.NCCF | 92.4 ± 0.5 | -9.2 ± 0.4 |  |

From F.NCC1CCC1

| product | barrier (kcal/mol) | reaction energy (kcal/mol) | kind |
|---|---|---|---|
| FCC1CCC1.N | 66.3 ± 0.5 | +1.7 ± 0.5 |  |
| CCCC1CN1.F | 68.9 ± 0.5 | +4.9 ± 0.5 |  |
| CCCC(F)CN | 72.1 ± 0.5 | -20.9 ± 0.5 |  |
| NCCCCCF | 72.8 ± 0.5 | -16.1 ± 0.5 |  |
| CC(CN)CCF | 77.7 ± 0.5 | -17.0 ± 0.5 |  |
| NCC1(F)CCC1.[H][H] | 97.6 ± 0.5 | +15.9 ± 0.5 |  |

From C=C/C=C/OC.O=C/C=C\CCl

| product | barrier (kcal/mol) | reaction energy (kcal/mol) | kind |
|---|---|---|---|
| CO[C@H]1C=CC[C@@H](CCl)[C@H]1C=O | 15.8 ± 0.8 | -40.2 ± 0.8 | [4+2] cycloaddition |
| CO[C@H]1C=CC[C@H](C=O)[C@@H]1CCl | 22.7 ± 0.8 | -40.7 ± 0.8 | [4+2] cycloaddition |
| CO[C@H]1C=CCO[C@@H]1/C=C\CCl | 31.5 ± 0.8 | -19.4 ± 0.9 | [4+2] cycloaddition |

From CC#CCN.O=[O+][O-]

| product | barrier (kcal/mol) | reaction energy (kcal/mol) | kind |
|---|---|---|---|
| CC1=C(CN)OOO1 | 6.0 ± 0.6 | -65.5 ± 0.6 | [3+2] cycloaddition |
| CC#CC(N)OOO | 12.3 ± 2.1 | -48.9 ± 0.6 | addition |
| CC#CC=[NH2+].[O-]OO | 16.0 ± 2.1 | -2.1 ± 2.1 | hydrogen transfer between molecules |
| CC#CCNOOO | 22.2 ± 0.6 | -16.7 ± 0.6 | addition |

From COCN.P

| product | barrier (kcal/mol) | reaction energy (kcal/mol) | kind |
|---|---|---|---|
| COCNP.[H][H] | 68.3 ± 0.3 | +10.1 ± 0.3 |  |
| COC.NP | 87.6 ± 0.3 | -3.2 ± 0.3 |  |
| C.NCOP | 89.0 ± 2.0 | -18.1 ± 0.3 |  |

From CO[C@](N)(O)[C@](C)(N)CBr

| product | barrier (kcal/mol) | reaction energy (kcal/mol) | kind |
|---|---|---|---|
| COC(=O)C(C)(N)CBr.N | 42.9 ± 0.7 | -4.4 ± 0.7 | loss of ammonia |
| COC(=N)C(C)(N)CBr.O | 43.2 ± 0.7 | +7.0 ± 0.7 | loss of water |
| CC(N)(CBr)C(=N)O.CO | 52.9 ± 0.7 | +11.1 ± 0.7 | loss of methanol |
| CCC(=[NH2+])C(N)(O)OC.[Br-] | 52.9 ± 0.7 | +7.6 ± 0.7 | loss of bromide |
| CBr.COC(N)(O)C(C)=N | 101.7 ± 0.7 | +18.3 ± 0.7 | loss of bromomethane |

From C=CC=C.NCS

| product | barrier (kcal/mol) | reaction energy (kcal/mol) | kind |
|---|---|---|---|
| C/C=C\CNCS | 36.6 ± 0.5 | -15.6 ± 0.5 | addition |
| C=CCCNCS | 49.9 ± 0.5 | -15.5 ± 0.5 | addition |
| C=CCCSCN | 54.0 ± 0.5 | -18.0 ± 0.5 | addition |

From CC1CC=NC1.CN1CC=NC1

| product | barrier (kcal/mol) | reaction energy (kcal/mol) | kind |
|---|---|---|---|
| C[C@H]1CCN([C@@H]2CN(C)C=N2)C1 | 27.1 ± 0.8 | -22.8 ± 0.8 | addition |
| C[C@H]1CN[C@@H](CN2CC=NC2)C1 | 70.5 ± 2.2 | -15.6 ± 0.8 | addition |

From CCN1C=C1Cl.S=C=C1NP1

| product | barrier (kcal/mol) | reaction energy (kcal/mol) | kind |
|---|---|---|---|
| CCN1CC1(Cl)C(=S)C1=[PH]=N1 | 8.7 ± 0.8 | -79.1 ± 0.8 | addition |
| CCN1C2[NH+]3PC3=C([S-])C21Cl | 12.0 ± 0.8 | -55.6 ± 0.8 | [3+2] cycloaddition |